Easiest reactions found, calculated (electronic energies, gas phase; products apart; closed-shell steps only; machine-learned potential)

# C#CC(Cl)(Br)ON
* NOC(Cl)=C=CBr, energy change -0.15 ± 0.02 eV   barrier 1.59 ± 0.02 eV
* NOC1(Cl)C=C1Br, energy change +0.33 ± 0.02 eV   barrier 2.07 ± 0.02 eV
* C=C=C(Cl)Br.N=O, energy change +1.01 ± 0.02 eV   barrier 2.08 ± 0.02 eV
* NOC1(Br)C=C1Cl, energy change +0.34 ± 0.02 eV   barrier 2.32 ± 0.02 eV

# FC1(C2C=C2)CC1
* C#CCC1(F)CC1, energy change -0.87 ± 0.02 eV   barrier 2.71 ± 0.02 eV
* FC1=CC=CCC1, energy change -2.75 ± 0.02 eV   barrier 2.92 ± 0.09 eV
* C/C=C(/F)C1C=C1, energy change -0.41 ± 0.02 eV   barrier 3.07 ± 0.09 eV
* C1=CC1C1=CC1.F, energy change +1.55 ± 0.02 eV   barrier 3.16 ± 0.02 eV
* C1=CC1=C1CC1.F, energy change +1.23 ± 0.02 eV   barrier 3.53 ± 0.02 eV

# BN(C=C)C(C)OC
* B/N=C/C.C=COC, energy change +1.83 ± 0.02 eV   barrier 2.79 ± 0.02 eV
* BN=CC.C=COC, energy change +1.08 ± 0.02 eV   barrier 2.81 ± 0.03 eV
* BN=CCC.CC=O, energy change +0.28 ± 0.02 eV   barrier 3.70 ± 0.02 eV

# CC1=C[C@H](C)C[C@@H](N)O1
* CC(=O)CC(C)CC=N, energy change +0.17 ± 0.03 eV   barrier 1.73 ± 0.03 eV
* CC(=O)CC(C)/C=C/N, energy change +0.30 ± 0.03 eV   barrier 2.92 ± 0.03 eV
* CC(=O)/C=C(/C)CCN, energy change +0.35 ± 0.03 eV   barrier 3.03 ± 0.03 eV

# N#CC(Cl)(CS)C(=O)Cl
* Cl.N#CC1(Cl)CSC1=O, energy change +0.35 ± 0.03 eV   barrier 1.68 ± 0.03 eV
* N#C[C@]1(Cl)CS[C@]1(O)Cl, energy change +0.47 ± 0.03 eV   barrier 2.11 ± 0.03 eV
* C=S.N#C/C(Cl)=C(/O)Cl, energy change +1.60 ± 0.03 eV   barrier 2.17 ± 0.03 eV
* N#CC(S)(CCl)C(=O)Cl, energy change -0.06 ± 0.03 eV   barrier 2.23 ± 0.03 eV
* C=S.N=C=C(Cl)C(=O)Cl, energy change +1.98 ± 0.03 eV   barrier 2.28 ± 0.03 eV
* O=C(Cl)C1(Cl)[C]NSC1, energy change +1.59 ± 0.03 eV   barrier 2.63 ± 0.03 eV
* N=C1SCC1(Cl)C(=O)Cl, energy change +0.10 ± 0.03 eV   barrier 2.88 ± 0.03 eV

# C=C(C)C1(C)CC1=C
* C=C1CCC(C)=C1C, energy change -1.80 ± 0.01 eV   barrier 1.83 ± 0.09 eV
* C=C1CC(C)=C(C)C1, energy change -1.58 ± 0.01 eV   barrier 2.02 ± 0.09 eV

# CN[C@]1(F)N=CC[C@@H]1N
* C/N=C1\N=CCC1N.F, energy change +0.48 ± 0.03 eV   barrier 1.59 ± 0.03 eV
* C[NH2+][C@]1(F)[N-]C=C[C@@H]1N, energy change +1.60 ± 0.03 eV   barrier 2.00 ± 0.03 eV
* C=N.NC1CCN=C1F, energy change +1.05 ± 0.03 eV   barrier 2.19 ± 0.03 eV
* CN[C@]1(F)[N-]C=C[C@@H]1[NH3+], energy change +1.78 ± 0.03 eV   barrier 2.36 ± 0.03 eV
* C/N=C(\F)C(N)CC=N, energy change +0.47 ± 0.03 eV   barrier 3.16 ± 0.03 eV
* CN[C@]1(F)N[C@H]2C[C@@H]1N2, energy change +1.02 ± 0.03 eV   barrier 3.52 ± 0.03 eV
* CN1N2CC[C@H](N)[C@]12F, energy change +1.48 ± 0.03 eV   barrier 4.00 ± 0.09 eV
* CNC(F)/N=C\CC=N, energy change +0.91 ± 0.03 eV   barrier 4.65 ± 0.03 eV

# C=NC(C)(CC)OCC
* CC/C(C)=N/C.CC=O, energy change +0.24 ± 0.03 eV   barrier 1.90 ± 0.03 eV
* C=NC(=C)CC.CCO, energy change +0.84 ± 0.03 eV   barrier 2.63 ± 0.03 eV
* C=C.CCO/C(C)=N\C, energy change +0.84 ± 0.03 eV   barrier 2.63 ± 0.03 eV